Loss of formaldehyde, calculated (gas phase, no zero-point energy; reactants and products apart; closed-shell steps only)

barrier, reaction energy in kJ/mol
NC(=O)c1ncccc1CO → C=O.NC(=O)c1ccccn1: 406 ± 3, +91 ± 3
C=C(C(C)C)C(N)OC → C/C(=C\N)C(C)C.C=O: 201 ± 3, +47 ± 3
COCc1cccnc1 → C=C1C=CC=NC1.C=O: 268 ± 3, +160 ± 3
COC#CC(C)(O)OC → C=O.COC=C=C(C)O: 177 ± 2, +12 ± 2
OCCc1cccnc1 → C=O.Cc1cccnc1: 389 ± 3, +80 ± 3
CC1(OCO)CC[SiH2]N1 → C=O.CC1(O)CC[SiH2]N1: 197 ± 3, +69 ± 3
COOc1ncccc1C(=O)OC → C=O.COC(=O)C1C=CC=NC1=O: 112 ± 4, -111 ± 4
CON(C)/C=C(/N)O → C/N=C\C(N)O.C=O: 152 ± 3, -57 ± 2
CONC1COSC(=C=N)C1 → C=O.N=C=C1CC(N)COS1: 250 ± 9, -88 ± 3
COOc1ccccn1 → C=O.O=C1CC=CC=N1: 108 ± 3, -113 ± 3
COCc1cccnc1C(=O)OC → C=C1C=CC=NC1C(=O)OC.C=O: 278 ± 4, +165 ± 4
OCP1CCOCC1 → C1CPCCO1.C=O: 229 ± 2, +80 ± 2
OCCc1cccnc1 → C=C1C=CC=NC1.C=O: 268 ± 3, +208 ± 3
C=[N+](C)[O-].OCC1=CCC1 → C1=CCC1.C=O.C=[N+]([CH2-])O: 315 ± 3, +230 ± 3
OCc1cccnc1CCl → C=O.ClCc1ccccn1: 385 ± 3, +85 ± 3
CCC(=N)C(O)CO → C=O.CCC(=N)CO: 432 ± 2, +87 ± 2
C=CCc1ncccc1CCO → C=CCC1N=CC=CC1=C.C=O: 280 ± 4, +211 ± 4
OCCC1=C[C@H]2C[C@@H]12 → C=C1C[C@H]2C[C@@H]12.C=O: 152 ± 1, +36 ± 1
CCc1cccnc1OOC → C=O.CCC1C=CC=NC1=O: 95 ± 3, -108 ± 3
NS/C=C(\F)OCO → C=O.NS/C=C(/O)F: 214 ± 2, +60 ± 2
O=N[C@H]1OC[C@H](Cl)O1 → C=O.ClC1OC=NO1: 294 ± 9, 0 ± 2
C1OC[C@H]2C[C@H]2S1 → C=CCC=S.C=O: 203 ± 2, +90 ± 2
COC1(OCO)CC1 → C=O.COC1(O)CC1: 203 ± 1, +66 ± 1
OCN1POCN=C1F → C=O.FC1=NPOCN1: 208 ± 3, +70 ± 3
COCc1cccnc1C(=O)OC → C=O.COCc1cccnc1[C]O: 448 ± 4, +329 ± 4